Computed reactions, easiest found (gas phase, no zero-point energy; relative to separate molecules; ±0.8 kcal/mol)

reactant: C=C1CSSN1.CC1=C(C#N)N1
product: C[C@@]1([C@@]2(C)CSSN2)N=C1C#N
barrier: 11.4 kcal/mol
reaction energy: -58.4 kcal/mol

reactant: C=C1CSSN1.CC1=C(C#N)N1
product: CC1=N[C@]1(C#N)[C@@]1(C)CSSN1
barrier: 13.2 kcal/mol
reaction energy: -65.6 kcal/mol

reactant: C=C1CSSN1.CC1=C(C#N)N1
product: CC1=C(C(=N)CC2=CSSN2)N1
barrier: 30.9 kcal/mol
reaction energy: -15.9 kcal/mol